Easiest reactions found, calculated (gas phase, no zero-point energy; products apart; machine-learned potential, ±0.7 kcal/mol)

reaction, barrier, reaction energy (kcal/mol)
C[C@H]1[C@@H]2O[C@@H](F)N12>>CC(C=O)/N=C/F,25.0,-30.0
C[C@H]1[C@@H]2O[C@@H](F)N12>>CC1C=N1.O=CF,52.9,3.8
C=NN(C)C(=C)CON>>C#N.C/N=C(/C)CON,37.1,-14.6
C=NN(C)C(=C)CON>>C=C1CONCNN1C,51.6,-8.9
C=NN(C)C(=C)CON>>C#N.C=C(CON)NC,60.1,-15.0
C[C@]12CSCN1[C@H](C(=O)Cl)O2>>CC1=NCSC1.O=CC(=O)Cl,39.8,6.2
C[C@]12CSCN1[C@H](C(=O)Cl)O2>>CC(=O)CSC/N=C/C(=O)Cl,42.7,-0.4
C[C@]12CSCN1[C@H](C(=O)Cl)O2>>CC12CSCN1C(=C=O)O2.Cl,55.3,46.8
C[C@]12CSCN1[C@H](C(=O)Cl)O2>>CC1(O/C=C(/O)Cl)CSC=N1,71.6,7.6